Isomers by computed energy, kJ/mol (gas phase, electronic energies; best shapes found; ±3 kJ/mol)

CC(C)(CO)C/C=C\Br  0
CC(C)(C)CO/C=C\Br  25
CC(C)(C)CO[C]CBr  178
CC(C)(C)[CH-]/[O+]=C\CBr  196

CC(=O)OCO/C=C/P(C)C  0
C=C1OCOCC(P(C)C)O1  89
C=C(O)OCO/C=C/P(C)C  118

CCC1=COCCC1CC  0
C=C(CC)C(CC)CC=O  24
C=C[C@@H](CC)[C@H](C=O)CC  34
CC[C@@]12CC[C@@H]1CCOC2  38

C/C(N)=C1/SCCC1=S  0
C=C(N)C(=C=S)SCC  130
CCC/C(N)=C1\SC1=S  131